Lowest calculated barriers found (electronic energies, gas phase; reactants and products apart; closed-shell steps only; from a machine-learned potential)

reaction, barrier, reaction energy (eV)
CC(=O)Cc1ccccn1.Cl>>CC(=O)CC1(Cl)C=CC=CN1,0.56 ± 0.03,+0.37 ± 0.03
CC(=O)Cc1ccccn1.Cl>>CC(=O)CC1(Cl)C=CCC=N1,1.77 ± 0.03,+0.73 ± 0.03
CC(=O)Cc1ccccn1.Cl>>CC(=O)CC1=NC(Cl)C=CC1,1.78 ± 0.04,+0.59 ± 0.03
CC(=O)Cc1ccccn1.Cl>>CC(=O)CC1=NCC=CC1Cl,2.07 ± 0.03,+0.66 ± 0.03
CC(=O)Cc1ccccn1.Cl>>CC(=O)C[C@H]1C=C[C@H](Cl)C=N1,2.15 ± 0.04,+0.77 ± 0.03
CC(=O)Cc1ccccn1.Cl>>CC(=O)CC1=CCC(Cl)C=N1,2.54 ± 0.04,+0.69 ± 0.03
F.OB(O)c1ccccn1>>OB(O)C1=CC=CC(F)N1,1.55 ± 0.03,+0.43 ± 0.03
F.OB(O)c1ccccn1>>OB(O)F.c1ccncc1,1.69 ± 0.03,-1.09 ± 0.03
F.OB(O)c1ccccn1>>O[B-](O)(F)C1=[N+]=CC=CC1,2.27 ± 0.03,+2.03 ± 0.03
F.OB(O)c1ccccn1>>OB(O)C1=CC(F)CC=N1,2.69 ± 0.03,+0.85 ± 0.03
F.OB(O)c1ccccn1>>OB(O)[C@H]1N=CC=C[C@@H]1F,2.76 ± 0.03,+1.00 ± 0.03
F.OB(O)c1ccccn1>>OB(O)C1=NC(F)C=CC1,2.79 ± 0.03,+0.83 ± 0.03
F.OB(O)c1ccccn1>>OB(O)C1(F)C=CCC=N1,2.79 ± 0.03,+1.10 ± 0.03
C/C=C/N(C)C.C[C@H]1C[C@@H]1ON>>C[C@H]1C[C@@H]1ON[C@H](C)CN(C)C,2.63 ± 0.04,-0.83 ± 0.04
ClC#C[C@]12C[C@H]1[C@@H]2Br>>ClC#CC1=C(Br)CC1,2.63 ± 0.09,-0.83 ± 0.02
C=[N+](C)[O-].[SiH3]c1ccccn1>>CN(Cc1ccccn1)O[SiH3],1.11 ± 0.04,-2.03 ± 0.03
C=[N+](C)[O-].[SiH3]c1ccccn1>>CN(O)Cc1ccnc([SiH3])c1,1.59 ± 0.04,-0.96 ± 0.03
C=[N+](C)[O-].[SiH3]c1ccccn1>>CN(O)Cc1cccnc1[SiH3],1.67 ± 0.03,-1.03 ± 0.03
C=[N+]=[N-].c1ccc(C2CO2)nc1>>C1=C[C@H]2N=NC[C@@]2([C@H]2CO2)N=C1,1.04 ± 0.04,-0.20 ± 0.04
C=[N+]=[N-].c1ccc(C2CO2)nc1>>C1=NC([C@H]2CO2)=C[C@H]2N=NC[C@@H]12,1.11 ± 0.04,-0.19 ± 0.04
C=[N+]=[N-].c1ccc(C2CO2)nc1>>C1=C[C@H]2N=NC[C@@]2([C@@H]2CO2)N=C1,1.12 ± 0.04,-0.18 ± 0.04
C=[N+]=[N-].c1ccc(C2CO2)nc1>>N#N.[CH2-][n+]1ccccc1C1CO1,1.16 ± 0.04,-1.22 ± 0.04
C=[N+]=[N-].c1ccc(C2CO2)nc1>>C1=C[C@H]2N=NCN2C([C@H]2CO2)=C1,1.35 ± 0.04,-0.05 ± 0.04